Calculated reaction path (electronic energies, gas phase; ±3 kJ/mol)

Nc1ccc(/C=N\O)cc1 → NC1=CC/C(=C\N=O)C=C1 ([1,5] hydrogen shift)

Start (Å)
C 0.704 -0.404 2.429
N 0.079 -1.193 3.224
O -1.031 -1.845 2.710
C 0.409 -0.107 1.014
C 0.382 1.223 0.583
C 0.120 1.541 -0.738
C -0.118 0.533 -1.677
N -0.329 0.850 -3.014
C -0.070 -0.799 -1.260
C 0.190 -1.112 0.067
H 1.529 0.112 2.904
H -1.217 -1.477 1.832
H 0.565 2.015 1.296
H 0.104 2.576 -1.053
H -0.708 1.768 -3.177
H -0.811 0.146 -3.546
H -0.225 -1.591 -1.980
H 0.252 -2.150 0.364

Saddle point (Å), 191 kJ/mol above the start
C 0.586 -0.268 2.499
N -0.229 -1.129 3.121
O -0.766 -2.073 2.457
C 0.540 -0.082 1.103
C 0.693 1.215 0.552
C 0.339 1.473 -0.741
C -0.225 0.464 -1.586
N -0.534 0.817 -2.902
C -0.335 -0.808 -1.114
C 0.049 -1.152 0.248
H 1.005 0.487 3.147
H -0.778 -1.611 0.982
H 1.066 2.011 1.182
H 0.470 2.469 -1.145
H -0.853 1.766 -3.009
H -1.156 0.174 -3.363
H -0.694 -1.599 -1.761
H 0.646 -2.066 0.308

Product (Å), 164 kJ/mol from the start
C 0.494 -0.200 2.516
N 0.239 -1.319 3.316
O -0.148 -2.324 2.712
C 0.276 -0.062 1.173
C 0.583 1.213 0.576
C 0.369 1.456 -0.735
C -0.202 0.456 -1.618
N -0.325 0.819 -2.966
C -0.506 -0.760 -1.131
C -0.262 -1.147 0.290
H 0.875 0.636 3.084
H -1.172 -1.550 0.746
H 0.997 1.986 1.210
H 0.627 2.421 -1.153
H -0.597 1.780 -3.103
H -0.919 0.204 -3.499
H -0.929 -1.517 -1.780
H 0.421 -2.004 0.342

Changing bonds at start, saddle and product (Å; atoms numbered as listed): O3–H12 0.97, 1.55, 2.35; C10–H12 2.29, 1.20, 1.10


C=CC(=C)C(O)Br → Br.C=CC(=C)C=O (loss of hydrogen bromide)

Start (Å)
C 0.626 2.227 -0.373
C 0.884 0.925 -0.245
C -0.142 -0.128 -0.220
C -1.286 -0.067 -0.908
C 0.187 -1.323 0.612
O -0.727 -2.335 0.438
Br 0.238 -0.765 2.534
H 1.426 2.952 -0.404
H -0.389 2.597 -0.430
H 1.913 0.601 -0.131
H -2.016 -0.858 -0.844
H -1.488 0.774 -1.555
H 1.215 -1.646 0.454
H -0.472 -3.077 0.990

Saddle point (Å), 110 kJ/mol above the start
C 0.673 2.216 -0.618
C 0.924 0.918 -0.449
C -0.124 -0.109 -0.367
C -1.307 -0.056 -1.014
C 0.158 -1.258 0.463
O -0.670 -2.230 0.533
Br 0.151 -1.626 3.231
H 1.476 2.934 -0.678
H -0.340 2.593 -0.675
H 1.946 0.579 -0.331
H -2.051 -0.823 -0.860
H -1.526 0.748 -1.700
H 1.115 -1.354 0.961
H -0.459 -2.657 1.424

Product (Å), 23 kJ/mol from the start
C 0.694 2.242 -1.073
C 0.866 1.016 -0.572
C -0.204 0.021 -0.421
C -1.263 -0.094 -1.237
C -0.070 -0.928 0.710
O -0.901 -1.765 1.002
Br 0.540 -3.065 3.625
H 1.525 2.924 -1.171
H -0.282 2.593 -1.382
H 1.850 0.720 -0.227
H -2.015 -0.844 -1.039
H -1.376 0.541 -2.104
H 0.853 -0.841 1.308
H -0.250 -2.643 2.500

Bond lengths, start to saddle to product (Å; atoms in order): C5–Br7 2.00, 2.79, 3.66; O6–H14 0.96, 1.01, 1.85; Br7–H14 2.87, 2.17, 1.44